[R]C=CO with furan (addition): computed barriers against R (electronic energies, gas phase; relative to separate molecules; lowest routes found; ±0.7 kcal/mol)

R = fluoromethyl: O/C=C/CF.c1ccoc1 → O=C[C@H](CF)[C@H]1CC=CO1

barrier relative to R = H, reaction energy (kcal/mol)
methylthio: -0.5, -14.6
dimethylamino: -2.5, -13.1
fluoromethyl: -0.4, -13.8
cyano: -1.1, -9.6
isopropenyl: +1.1, -9.8
H: 0.0, -15.4
(R = H: 34.5 kcal/mol)